Easiest reactions found, calculated (gas phase, no zero-point energy; products apart; from a machine-learned potential, ±2 kJ/mol)

From C=C=C(N)C#COCC
* C=C.C=C=C(N)C=C=O, ΔE -53 kJ/mol, Ea = 140 kJ/mol  (loss of ethylene)
* C#CC(N)=C=COCC, ΔE -37 kJ/mol, Ea = 186 kJ/mol  ([1,5] hydrogen shift)
* C=CC(N)=C=C1OC1C, ΔE -60 kJ/mol, Ea = 244 kJ/mol

From NC[C@]12OC[C@H]1O2
* NCC1OCC1=O, ΔE -102 kJ/mol, Ea = 147 kJ/mol
* C=COC(=O)CN, ΔE -192 kJ/mol, Ea = 159 kJ/mol
* N/C=C1\OCC1O, ΔE -69 kJ/mol, Ea = 184 kJ/mol
* NCC(=O)C1CO1, ΔE -95 kJ/mol, Ea = 194 kJ/mol